Calculated relative energies of isomers, kcal/mol (gas phase, electronic energies; best shapes found; ±0.7 kcal/mol)

isomer,energy
CNC(=S)NCC(=O)O,0.0
CN1C(=S)NCC1(O)O,5.7
CNC1=NCC(O)(O)S1,19.7
C/N=C(/S)NCC(=O)O,19.9
C[NH2+]/C([S-])=N/CC(=O)O,26.0
C/N=C(\[S-])[NH2+]CC(=O)O,26.8
C=C(O)OSC(=N)NC,53.4

---

isomer,energy
CC#CNC(=S)NC(=O)OC,0.0
CC=C=NC(=S)NC(=O)OC,1.9
CC#CN/C(S)=N\C(=O)OC,12.5
CC#CNC(=S)/N=C(/O)OC,25.0
CC=C=[NH+]C(=S)/N=C(\[O-])OC,33.1
CC#C/N=C([S-])\[NH+]=C(/O)OC,41.0